Calculated reaction energies (gas phase, no zero-point energy; reactants and products apart; closed-shell steps only; machine-learned potential)

C[SiH2][C@@H]1C[C@@H]1C

| product | reaction energy (kJ/mol) |
|---|---|
| C/C=C/C[SiH2]C | -31 ± 2 |
| CC/C=C\[SiH2]C | -22 ± 2 |

---

C[C@@H]1C[C@H]2CN[C@@H]1C2

| product | reaction energy (kJ/mol) |
|---|---|
| CC1=CCC(CN)C1 | 16 ± 2 |
| C=CCC1CCNC1 | 65 ± 2 |
| C[C@@H]1CN=C[C@H](C)C1 | 1 ± 2 |
| CCCC1CC=NC1 | 13 ± 2 |
| C=N[C@@H]1CCC[C@H]1C | 31 ± 2 |

---

C[C@@H]1C[C@@H]([C@H](N)C(=O)F)O1

| product | reaction energy (kJ/mol) |
|---|---|
| C=CC.NC(C=O)C(=O)F | 56 ± 3 |
| C=CC(N)C(=O)F.CC=O | 38 ± 3 |

---

C[C@@H](CS)[C@H](C)P(C)O

| product | reaction energy (kJ/mol) |
|---|---|
| C/P=C(\C)C(C)CS.O | 133 ± 3 |
| C.C[C@H](P=O)[C@@H](C)CS | 85 ± 3 |
| CCC(C)CS.CP=O | 89 ± 3 |
| C/C=C\C.CP=O.CS | 185 ± 3 |
| C=S.CCC(C)P(C)O | 116 ± 3 |
| CC(C)P(O)C(C)CS | 6 ± 3 |

---

C/C=C(\ON)C(C)SCC

| product | reaction energy (kJ/mol) |
|---|---|
| C/C=C(\CC)ON.CC=S | 91 ± 3 |
| CCS[C@@H](C)[C@@]1(CC)NO1 | -9 ± 3 |

---

CC1N=C(F)S1.O=C1OCC1Br

| product | reaction energy (kJ/mol) |
|---|---|
| C[C@@H]1N[C@](F)(OC2=C(Br)CO2)S1 | 85 ± 4 |

---

C[C@@]1(NO)CO[C@@H]1O

| product | reaction energy (kJ/mol) |
|---|---|
| CC(C=O)(CO)NO | -38 ± 2 |
| C/C(=C/O)NO.C=O | 74 ± 2 |
| COC(O)/C(C)=N/O | -48 ± 2 |
| COC(O)/C(C)=N\O | -37 ± 2 |

---

CNCSC#CSC

| product | reaction energy (kJ/mol) |
|---|---|
| C=NC.CSC=C=S | 52 ± 2 |
| C=N.C[S+](C)C#C[S-] | 177 ± 2 |

---

C#CNOC=O.C/C(C#N)=N/O

| product | reaction energy (kJ/mol) |
|---|---|
| C/C(=N/O)C(=N)C=C=NOC=O | -105 ± 4 |
| C=C(NOC=O)C(C)(C#N)N=O | -113 ± 4 |

---

C=C/C(N)=C(\N)C/C(C)=N/N

| product | reaction energy (kJ/mol) |
|---|---|
| C/C=C(/N)C(=N)C/C(C)=N/N | -5 ± 3 |
| C=C[C@@H](N)[C@]1(N)C[C@]1(C)N=N | 100 ± 3 |
| C=C/C(N)=C(\[NH-])CC(C)N=[NH2+] | 172 ± 9 |

---

C=CC(=C)C=S.CC/C(Br)=C\F

| product | reaction energy (kJ/mol) |
|---|---|
| CC[C@@]1(Br)CC=C(C=S)C[C@H]1F | -232 ± 4 |

---

C=C(N/N=C/C)C(O)O

| product | reaction energy (kJ/mol) |
|---|---|
| CC#N.CC(=N)C(O)O | -96 ± 3 |
| C=C(C=O)N/N=C/C.O | 21 ± 3 |
| C/C=N/N=C(/C)C(O)O | -37 ± 3 |